Computed activation energies (gas phase, electronic energies; relative to separate molecules)

reaction, barrier (kJ/mol)
C=CCP(C)Br>>C=CC.C=PBr  187 ± 2
C=CCP(C)Br>>Br.C=C/C=P/C  245 ± 2
C=CCP(C)Br>>Br.C=CCP=C  256 ± 2
C=CCP(C)Br>>C=CP(C)CBr  300 ± 2
C=CCP(C)Br>>C/C=C\P(C)Br  337 ± 2
N[C@@]1(Cl)O[C@H]1F>>N=C(Cl)C(O)F  70 ± 2
N[C@@]1(Cl)O[C@H]1F>>Cl.N=C1OC1F  140 ± 2
CC1(Cl)CCC(C)(C)SC1>>CC1=CSC(C)(C)CC1.Cl  219 ± 3
CC1(Cl)CCC(C)(C)SC1>>CC1=CCC(C)(C)SC1.Cl  235 ± 3
CC1(Cl)CCC(C)(C)SC1>>C=C1CCC(C)(C)SC1.Cl  236 ± 3
CC1(Cl)CCC(C)(C)SC1>>C=C(C)CCC(C)(Cl)CS  295 ± 3
CC1(Cl)CCC(C)(C)SC1>>CC(C)CCC(C)(Cl)C=S  305 ± 9
CC1(Cl)CCC(C)(C)SC1>>CC(C)=CCC(C)(Cl)CS  329 ± 9
CC1(Cl)CCC(C)(C)SC1>>C.CC1=[S+][CH-]C(C)(Cl)CC1  381 ± 3
CC1(Cl)CCC(C)(C)SC1>>CCC(C)(C)S/C=C(/C)Cl  404 ± 9
CN(C)C.NCC(=O)F>>CN(C)C.OC1(F)CN1  168 ± 3
CN(C)C.NCC(=O)F>>CN(C)CC(=O)CN.F  293 ± 3
C=CCCC(=O)F.NO>>C=CCCC(=O)NO.F  85 ± 3
C=CCCC(=O)F.NO>>C=CCCC(O)(F)NO  130 ± 3
C=CCCC(=O)F.NO>>C=CCCC(=O)ON.F  145 ± 3
C=CCCC(=O)F.NO>>C=CCCC(O)(F)ON  165 ± 3
C=CN(C)C.CC(=O)F>>CN(C)[C@@H]1C[C@](C)(F)O1  100 ± 3
C=CN(C)C.CC(=O)F>>C=C(F)OC(C)N(C)C  124 ± 3
C=CN(C)C.CC(=O)F>>CN(C)/C=C\C(C)(O)F  220 ± 3
C=CN(C)C.CC(=O)F>>C=CN(C)CC(C)=O.F  279 ± 3
C=CN(C)C.CC(=O)F>>C/N=C/CC(C)(F)OC  307 ± 3